Calculated reactions (gas phase, electronic energies; relative to separate molecules; closed-shell steps only)

**C/C=C\C(=O)F.C=C1CC1C=O**

| product | barrier (kcal/mol) | kind |
|---|---|---|
| C[C@H]1C=C(F)O[C@@]2(C1)C[C@@H]2C=O | 29.6 ± 0.8 | [4+2] cycloaddition |
| CCC(CC1=C(C=O)C1)C(=O)F | 43.5 ± 0.8 | addition |

**C=C=COCCl.CC(O)CCBr**

| product | barrier (kcal/mol) | kind |
|---|---|---|
| CC(CCBr)OC/C=C/OCCl | 51.0 ± 0.8 | addition |

**C/C=C1/CSC(C)C1**

| product | barrier (kcal/mol) | kind |
|---|---|---|
| C=CC/C(=C\C)CS | 69.3 ± 0.6 |  |
| C=C(CC)CC(C)=S | 71.6 ± 2.1 |  |
| C=CC(=C)CSCC | 78.7 ± 0.6 |  |
| C/C=C1\CCCSC1 | 93.1 ± 0.6 |  |